Calculated reaction energies (gas phase, no zero-point energy; relative to separate molecules; products apart, ions in contact; closed-shell steps only; ±0.7 kcal/mol)

# C=C(C)CN=C=[S+]C(C)(C)C

| product | reaction energy (kcal/mol) |
|---|---|
| C=C(C)CN=C=[S+]CC(C)C | 5.4 |
| C#CC.C=N/C=[S+]/C(C)(C)C | 41.9 |

---

# C#CN(C)C(F)OC

| product | reaction energy (kcal/mol) |
|---|---|
| C=[C-]/[N+](C)=C(\F)OC | 36.0 |
| C=[C-][N+](=C)C(F)OC | 31.7 |
| C#CN(C)C.O=CF | 2.6 |
| C=C1COC(F)N1C | -43.1 |
| CC=C=NC.O=CF | -18.0 |
| C.C#CN(C)C(=O)F | -16.9 |

---

# C=NCF.CC1=CC1(C)N

| product | reaction energy (kcal/mol) |
|---|---|
| C[C@H]1[C@H](C/N=C\F)[C@]1(C)N | -50.2 |
| C[C@]1(C/N=C\F)C[C@]1(C)N | -50.7 |

---

# N#CO[C@]12CC[C@H](CO1)N2

| product | reaction energy (kcal/mol) |
|---|---|
| N#COC1=CCC(CO)N1 | 10.7 |
| N#COC1=NC(CO)CC1 | -1.7 |
| C1CC2COC1=N2.N=C=O | 62.4 |
| [C]1NN2[C@@H]3CC[C@@]2(O1)OC3 | 43.6 |
| CCC1COC(OC#N)=N1 | 1.9 |
| CCC1(OC#N)N=CCO1 | -2.3 |